Computed reactions, easiest found (electronic energies, gas phase; relative to separate molecules; products apart, ions in contact)

{
 "reactant": "C[C@@]1(C=O)C[C@]1(C)N",
 "reactions_kj_mol": [
  {
   "product": "CC1=COCC1(C)N",
   "barrier": 222,
   "reaction_energy": -25,
   "error": 2,
   "type": "[1,3] shift of a group"
  },
  {
   "product": "CC(=C=O)C(C)(C)N",
   "barrier": 245,
   "reaction_energy": -17,
   "error": 3
  },
  {
   "product": "C[C@]12C[C@@]1(C)[C@@H](O)N2",
   "barrier": 247,
   "reaction_energy": 74,
   "error": 2
  },
  {
   "product": "CC(=N)CC(C)C=O",
   "barrier": 335,
   "reaction_energy": -49,
   "error": 2
  }
 ]
}

---

{
 "reactant": "Cc1ccc[nH]1.O=NC1=NC1Cl",
 "reactions_kj_mol": [
  {
   "product": "C[C@]12C=C[C@H](N1)N1[C@H](Cl)[C@]12N=O",
   "barrier": 26,
   "reaction_energy": -33,
   "error": 4,
   "type": "[4+2] cycloaddition"
  },
  {
   "product": "CC1=NC=C[C@H]1[C@@]1(N=O)N[C@H]1Cl",
   "barrier": 152,
   "reaction_energy": -118,
   "error": 4,
   "type": "addition"
  }
 ]
}

---

{
 "reactant": "FC1=CCC(Cl)O1",
 "reactions_kj_mol": [
  {
   "product": "Cl.Fc1ccco1",
   "barrier": 187,
   "reaction_energy": 19,
   "error": 2,
   "type": "loss of hydrogen chloride"
  },
  {
   "product": "O=C(F)[C@H]1C[C@H]1Cl",
   "barrier": 210,
   "reaction_energy": -27,
   "error": 9,
   "type": "[1,3] shift of a group"
  },
  {
   "product": "O=C(F)[C@H]1C[C@@H]1Cl",
   "barrier": 213,
   "reaction_energy": -37,
   "error": 9,
   "type": "[1,3] shift of a group"
  },
  {
   "product": "O=CC/C=C(/F)Cl",
   "barrier": 268,
   "reaction_energy": 26,
   "error": 2
  },
  {
   "product": "FC1=CC(Cl)CO1",
   "barrier": 274,
   "reaction_energy": 0,
   "error": 2
  },
  {
   "product": "FC1=[O+][C-](Cl)CC1",
   "barrier": 299,
   "reaction_energy": 198,
   "error": 9,
   "type": "hydrogen shift"
  }
 ]
}

---

{
 "reactant": "CC(C)=C/C(C)=C/F",
 "reactions_kj_mol": [
  {
   "product": "C=C(C)/C=C(/C)CF",
   "barrier": 159,
   "reaction_energy": 9,
   "error": 2,
   "type": "[1,5] hydrogen shift"
  },
  {
   "product": "CC1=CC(C)(C)C1F",
   "barrier": 164,
   "reaction_energy": 21,
   "error": 2,
   "type": "ring closure (ring of 4)"
  }
 ]
}

---

{
 "reactant": "NCC1(O)PC1(F)F",
 "reactions_kj_mol": [
  {
   "product": "NCC(=O)C(F)(F)P",
   "barrier": 167,
   "reaction_energy": -54,
   "error": 9
  },
  {
   "product": "NCC(O)=[PH]=C(F)F",
   "barrier": 177,
   "reaction_energy": 164,
   "error": 3,
   "type": "ring opening"
  },
  {
   "product": "C=C(O)C(F)(F)PN",
   "barrier": 180,
   "reaction_energy": -83,
   "error": 9
  },
  {
   "product": "NCC1=PC1(F)F.O",
   "barrier": 201,
   "reaction_energy": 49,
   "error": 2,
   "type": "loss of water"
  },
  {
   "product": "F.NCC1(O)P=C1F",
   "barrier": 254,
   "reaction_energy": 82,
   "error": 2,
   "type": "loss of hydrogen fluoride"
  }
 ]
}

---

{
 "reactant": "CC1NC=C1S.N=C(O)B1BC1",
 "reactions_kj_mol": [
  {
   "product": "CC1NC=C1S.NC(=O)B1BC1",
   "barrier": 1,
   "reaction_energy": -63,
   "error": 4
  }
 ]
}

---

{
 "reactant": "CC(C)C(Br)NO",
 "reactions_kj_mol": [
  {
   "product": "CC(C)/C=[NH+]/O.[Br-]",
   "barrier": 50,
   "reaction_energy": 10,
   "error": 2,
   "type": "dissociation"
  },
  {
   "product": "Br.CC(C)/C=N/O",
   "barrier": 118,
   "reaction_energy": 44,
   "error": 2,
   "type": "loss of hydrogen bromide"
  },
  {
   "product": "CC(C)C(O)NBr",
   "barrier": 202,
   "reaction_energy": -55,
   "error": 2
  },
  {
   "product": "CC(C)(Br)CNO",
   "barrier": 225,
   "reaction_energy": 6,
   "error": 2
  },
  {
   "product": "CC(C)C(=N)Br.O",
   "barrier": 267,
   "reaction_energy": -116,
   "error": 2,
   "type": "loss of water"
  }
 ]
}

---

{
 "reactant": "C=NCC/C(=C\\C)SC",
 "reactions_kj_mol": [
  {
   "product": "C=NCC(C)C(=C)SC",
   "barrier": 118,
   "reaction_energy": 5,
   "error": 3,
   "type": "[3,3] sigmatropic shift"
  },
  {
   "product": "C=CC(=C)SC.C=NC",
   "barrier": 313,
   "reaction_energy": 101,
   "error": 9
  },
  {
   "product": "CS[C@H]1CCN=C[C@H]1C",
   "barrier": 316,
   "reaction_energy": -82,
   "error": 3
  }
 ]
}